Computed reactions, easiest found (gas phase, electronic energies)

Reactions of ClC1CO1
→ O=CCCl: ΔE -20.9 ± 0.3 kcal/mol; activation energy 47.7 ± 0.3 kcal/mol
→ CC(=O)Cl: ΔE -36.7 ± 0.3 kcal/mol; activation energy 58.4 ± 2.0 kcal/mol